Computed reactions and their energies (electronic energies, gas phase; reactants and products apart; closed-shell steps only)

reactant: CC1=C=C(O)N=C1C
product: CC1=C=C([O-])[NH+]=C1C
reaction energy: -67 ± 9 kJ/mol

reactant: CC1=C=C(O)N=C1C
product: C=C1N=C(O)C=C1C
reaction energy: -292 ± 9 kJ/mol

reactant: CC1=C=C(O)N=C1C
product: CC1=C=C(C)C(O)=N1
reaction energy: -8 ± 9 kJ/mol

reactant: CC(O)(CC1SS1)SN
product: CC(O)(CC=S=S)SN
reaction energy: 27 ± 3 kJ/mol

reactant: CC(O)(CC1SS1)SN
product: CC(O)(CC(=S)S)SN
reaction energy: -7 ± 3 kJ/mol

reactant: CC(O)(CC1SS1)SN
product: CC(=O)CC1SS1.NS
reaction energy: 63 ± 3 kJ/mol

reactant: CC(O)(CC1SS1)SN
product: C=C(CC1SS1)SN.O
reaction energy: 69 ± 3 kJ/mol

reactant: CC(O)(CC1SS1)SN
product: CC(=O)SN.CC1SS1
reaction energy: 20 ± 3 kJ/mol

reactant: B/C(C)=N/NC.C/C(O)=C1/CP1
product: CN/N=C(\C)[BH2-][OH+]/C(C)=C1\CP1
reaction energy: -82 ± 4 kJ/mol

reactant: CC1C=C1CCl.FC#CC12[CH-][S+]1O2
product: C[C@H]1[C@@H]2[C@@H]3SOC3=C=C(F)[C@@]21CCl
reaction energy: -296 ± 4 kJ/mol

reactant: CC1C=C1CCl.FC#CC12[CH-][S+]1O2
product: CC1[CH-]C1(CCl)C1[S+]2OC12C#CF
reaction energy: 68 ± 9 kJ/mol

reactant: CC1C=C1CCl.FC#CC12[CH-][S+]1O2
product: C[C@H]1/C(=C/Cl)[C@H]1/C(=C/F)C12[CH-][S+]1O2
reaction energy: -309 ± 4 kJ/mol

reactant: C#CN=C=C(C)Cl
product: C=C=N[C]C(=C)Cl
reaction energy: 37 ± 2 kJ/mol

reactant: C#CN=C=C(C)Cl
product: CC#CN=C=CCl
reaction energy: -5 ± 2 kJ/mol

reactant: C#CN=C=C(C)Cl
product: C#C/N=C\C(=C)Cl
reaction energy: -52 ± 2 kJ/mol

reactant: C#CN=C=C(C)Cl
product: C#C.C=C(Cl)C#N
reaction energy: -35 ± 2 kJ/mol

reactant: C#CN=C=C(C)Cl
product: C#CN=C=C=C.Cl
reaction energy: 113 ± 2 kJ/mol

reactant: CCN(C)/C(C[SiH2]O)=N\C
product: CCN(C)[SiH](O)C/C=N/C
reaction energy: -93 ± 3 kJ/mol

reactant: CCN(C)/C(C[SiH2]O)=N\C
product: C/N=C(/C[SiH2]O)NC.C=C
reaction energy: 81 ± 3 kJ/mol

reactant: CCN(C)/C(C[SiH2]O)=N\C
product: C=N/C(C[SiH2]O)=N/C.CC
reaction energy: 69 ± 3 kJ/mol

reactant: CCN(C)/C(C[SiH2]O)=N\C
product: C.C=N/C(C[SiH2]O)=N/CC
reaction energy: 52 ± 3 kJ/mol

reactant: CCN(C)/C(C[SiH2]O)=N\C
product: C/C=N/C.C/N=C/C[SiH2]O
reaction energy: 70 ± 3 kJ/mol

reactant: CCN(C)/C(C[SiH2]O)=N\C
product: CCN(C)C1C[SiH2]ON1C
reaction energy: 176 ± 3 kJ/mol

reactant: CC(C)=CF
product: C=C(C)CF
reaction energy: 10 ± 1 kJ/mol

reactant: CC(C)=CF
product: C/C=C(\C)F
reaction energy: -6 ± 1 kJ/mol

reactant: CC(C)=CF
product: C#CC.CF
reaction energy: 167 ± 1 kJ/mol

reactant: C=C1NN1C(O)=C=CC
product: C/C=C1/CC(=N)N=C1O
reaction energy: -420 ± 3 kJ/mol

reactant: C=C1NN1C(O)=C=CC
product: C/C=C1\CC(=N)N=C1O
reaction energy: -429 ± 3 kJ/mol

reactant: CC(F)C(=O)SC(C)(C)CO
product: C=C(C)CO.CC(F)C(O)=S
reaction energy: 116 ± 3 kJ/mol

reactant: CC(F)C(=O)SC(C)(C)CO
product: CC(F)C(=S)OC(C)(C)CO
reaction energy: 47 ± 3 kJ/mol

reactant: CC(F)C(=O)SC(C)(C)CO
product: C=CC(=O)SC(C)(C)CO.F
reaction energy: 50 ± 3 kJ/mol

reactant: CC(F)C(=O)SC(C)(C)CO
product: C/C(F)=C(\O)SC(C)(C)CO
reaction energy: 60 ± 3 kJ/mol

reactant: CC(F)C(=O)SC(C)(C)CO
product: CC1(C)COC(=O)S1.CCF
reaction energy: -12 ± 3 kJ/mol

reactant: C[Si](C)(C)CC(N)=S
product: C=C(N)S[Si](C)(C)C
reaction energy: 9 ± 2 kJ/mol

reactant: C[Si](C)(C)CC(N)=S
product: C[Si](C)(C)CC(=N)S
reaction energy: 49 ± 2 kJ/mol

reactant: C[Si](C)(C)CC(N)=S
product: C=C([S-])[NH2+][Si](C)(C)C
reaction energy: 104 ± 2 kJ/mol

reactant: C[Si](C)(C)CC(N)=S
product: C[Si](C)(C)/C=C(/N)S
reaction energy: 71 ± 2 kJ/mol

reactant: C[Si](C)(C)CC(N)=S
product: CC1(N)C[Si](C)(C)S1
reaction energy: -9 ± 2 kJ/mol

reactant: C[Si](C)(C)CC(N)=S
product: C[Si](C)(C)C.N=C=S
reaction energy: 74 ± 2 kJ/mol

reactant: C[Si](C)(C)CC(N)=S
product: C=[Si](C)C.CC(N)=S
reaction energy: 234 ± 2 kJ/mol

reactant: C=C(S)C(C)(CN)C(C)(C)O
product: C/C(S)=C(/C)CN.CC(C)=O
reaction energy: 26 ± 3 kJ/mol

reactant: C=C(S)C(C)(CN)C(C)(C)O
product: C=C(C)C(C)(CN)C(=C)S.O
reaction energy: 65 ± 3 kJ/mol

reactant: C=C(S)C(C)(CN)C(C)(C)O
product: C#CC(C)(CN)C(C)(C)O.S
reaction energy: 132 ± 3 kJ/mol

reactant: C=C(S)C(C)(CN)C(C)(C)O
product: C=C(S)C(C)CN.CC(C)=O
reaction energy: 30 ± 3 kJ/mol

reactant: C=C(S)C(C)(CN)C(C)(C)O
product: C.C=C(S)C(C)(CN)C(C)=O
reaction energy: 30 ± 3 kJ/mol

reactant: CS(=O)CC(N)=S
product: CS(=O)CC(=N)S
reaction energy: 62 ± 2 kJ/mol

reactant: CS(=O)CC(N)=S
product: C=C(N)S.C=S=O
reaction energy: 155 ± 2 kJ/mol

reactant: CS(=O)CC(N)=S
product: C[S+](O)/C=C(\N)[S-]
reaction energy: 108 ± 2 kJ/mol

reactant: CS(=O)CC(N)=S
product: [CH2-][S+](O)CC(N)=S
reaction energy: 128 ± 2 kJ/mol

reactant: CS(=O)CC(N)=S
product: CS(=O)/C=C(\N)S
reaction energy: 69 ± 2 kJ/mol

reactant: CS(=O)CC(N)=S
product: N=C=S.[CH2-][S+](C)O
reaction energy: 202 ± 2 kJ/mol

reactant: CS(=O)CC(N)=S
product: CSCSC(N)=O
reaction energy: -93 ± 2 kJ/mol

reactant: CS(=O)CC(N)=S
product: CS(=O)/C=C(/N)S
reaction energy: 78 ± 2 kJ/mol